Calculated start, saddle point and product (gas phase, no zero-point energy; ±1.2 kcal/mol)

ClC1CC12CC2 → C=CC1(Cl)CC1

Reactant (Å):
Cl -0.742 1.351 -2.221
C 0.343 0.266 -1.368
C -0.156 -1.113 -0.986
C 0.067 -0.062 0.034
C -0.687 0.569 1.133
C 0.753 0.115 1.332
H 1.362 0.375 -1.707
H -1.177 -1.345 -1.253
H 0.549 -1.928 -1.066
H -0.873 1.630 1.062
H -1.464 -0.009 1.613
H 1.512 0.879 1.406
H 0.918 -0.764 1.939

Transition state (Å), 55.4 kcal/mol above it:
Cl 1.792 -1.515 -1.126
C -0.178 -0.409 -1.115
C -0.189 0.786 -1.849
C -0.224 -0.096 0.233
C 0.393 0.673 1.295
C -0.533 -0.526 1.582
H -0.729 -1.264 -1.469
H -0.667 0.844 -2.815
H 0.314 1.655 -1.456
H 1.464 0.561 1.396
H -0.013 1.641 1.550
H -1.500 -0.279 1.997
H -0.113 -1.475 1.891

Product (Å), at -13.2 kcal/mol:
Cl 1.605 -1.711 -0.459
C -0.513 -0.173 -1.127
C -0.738 1.064 -1.561
C 0.378 -0.520 0.002
C 0.775 0.467 1.049
C -0.170 -0.660 1.391
H -1.003 -1.014 -1.602
H -1.422 1.249 -2.375
H -0.246 1.921 -1.120
H 1.785 0.399 1.421
H 0.371 1.465 0.978
H -1.215 -0.420 1.523
H 0.209 -1.471 1.991

Bond lengths, start to saddle to product (Å; atoms in order): Cl1-C2 1.76, 2.26, 2.70; C3-C4 1.48, 2.26, 2.49; Cl1-C4 2.78, 2.82, 1.77